Calculated reaction path (gas phase, no zero-point energy; from a machine-learned potential, ±0.7 kcal/mol)

CC#[O+].COC(=O)/C=C\[SiH3] → C/[O+]=C(/C=C\[SiH3])OC(C)=O (addition)

Start (Å)
C -0.05 -1.55 1.61
C 0.96 -0.68 1.43
C 0.79 0.57 0.65
O -0.02 0.72 -0.25
O 1.62 1.51 1.04
C 1.51 2.78 0.38
Si -1.83 -1.37 1.07
H 0.19 -2.41 2.22
H 1.93 -0.82 1.89
H 1.75 2.67 -0.67
H 0.50 3.17 0.50
H 2.23 3.42 0.87
H -1.95 -1.72 -0.36
H -2.64 -2.33 1.83
H -2.31 0.01 1.25
C -0.06 -0.98 -2.44
C -1.12 -0.05 -2.13
O -2.00 0.63 -2.10
H 0.83 -0.40 -2.68
H 0.11 -1.59 -1.55
H -0.39 -1.58 -3.29

Saddle point (Å), 1.2 kcal/mol above the start
C -0.17 -1.56 1.42
C 0.84 -0.70 1.22
C 0.71 0.60 0.55
O -0.08 0.88 -0.38
O 1.52 1.50 1.02
C 1.48 2.82 0.42
Si -2.00 -1.42 0.99
H 0.10 -2.45 1.98
H 1.82 -0.88 1.64
H 1.72 2.74 -0.63
H 0.50 3.25 0.56
H 2.24 3.38 0.96
H -2.16 -1.93 -0.39
H -2.75 -2.26 1.93
H -2.42 -0.01 1.03
C 0.17 -0.95 -2.23
C -0.86 0.00 -1.81
O -1.85 0.50 -2.01
H 1.05 -0.39 -2.53
H 0.41 -1.60 -1.39
H -0.24 -1.51 -3.07

Product (Å), -1.6 kcal/mol from the start
C -0.54 -1.66 1.22
C 0.58 -0.98 0.95
C 0.58 0.41 0.46
O 0.25 0.76 -0.72
O 1.00 1.30 1.26
C 1.08 2.70 0.82
Si -2.31 -1.02 1.19
H -0.38 -2.66 1.60
H 1.57 -1.37 1.14
H 1.73 2.76 -0.04
H 0.07 3.03 0.58
H 1.48 3.22 1.67
H -3.08 -1.75 0.17
H -2.85 -1.24 2.54
H -2.24 0.42 0.88
C 0.95 -0.70 -2.58
C -0.22 -0.30 -1.76
O -1.35 -0.54 -1.77
H 1.39 0.19 -3.03
H 1.70 -1.17 -1.94
H 0.62 -1.39 -3.35

Changing bonds at start, saddle and product (Å; atoms numbered as listed): O4–C17 2.30, 1.85, 1.56


COC(=O)/C=C/Cc1ccccc1.[Cl-] → CCl.O=C([O-])/C=C/Cc1ccccc1 (substitution at carbon)

Start (Å)
C -0.99 -0.58 0.39
C -1.34 -0.31 -0.87
C -2.23 0.84 -1.19
O -2.75 1.55 -0.36
O -2.36 0.97 -2.50
C -3.20 2.05 -2.95
C -0.08 -1.70 0.78
C 1.22 -1.19 1.36
C 1.61 -1.48 2.66
C 2.81 -1.00 3.18
C 3.64 -0.22 2.39
C 3.27 0.08 1.09
C 2.07 -0.39 0.58
H -1.36 0.07 1.17
H -1.00 -0.91 -1.70
H -2.83 2.99 -2.55
H -3.16 2.06 -4.04
H -4.21 1.89 -2.60
H -0.56 -2.33 1.53
H 0.13 -2.32 -0.09
H 0.96 -2.09 3.28
H 3.09 -1.24 4.20
H 4.57 0.15 2.79
H 3.91 0.69 0.47
H 1.77 -0.14 -0.43
Cl -3.43 2.68 -6.37

Saddle point (Å), 63.6 kcal/mol above the start
C -0.93 -0.63 0.30
C -1.29 -0.36 -0.96
C -2.22 0.77 -1.30
O -2.72 1.45 -0.40
O -2.39 0.91 -2.57
C -3.80 2.39 -2.93
C 0.01 -1.73 0.69
C 1.31 -1.21 1.26
C 1.67 -1.44 2.58
C 2.87 -0.95 3.09
C 3.72 -0.21 2.27
C 3.37 0.03 0.95
C 2.17 -0.46 0.45
H -1.32 0.01 1.08
H -0.92 -0.95 -1.79
H -3.18 3.10 -2.42
H -4.39 2.77 -3.74
H -4.31 1.70 -2.28
H -0.46 -2.38 1.43
H 0.22 -2.35 -0.19
H 1.01 -2.01 3.22
H 3.14 -1.13 4.12
H 4.66 0.17 2.67
H 4.02 0.60 0.31
H 1.88 -0.25 -0.57
Cl -2.61 2.25 -5.05

Product (Å), 6.8 kcal/mol from the start
C -1.07 -0.70 0.21
C -1.34 -0.91 -1.08
C -2.08 0.09 -1.95
O -2.40 1.18 -1.42
O -2.29 -0.29 -3.13
C -2.74 2.80 -3.76
C -0.33 -1.65 1.09
C 0.97 -1.10 1.64
C 1.45 -1.51 2.88
C 2.66 -1.05 3.37
C 3.42 -0.16 2.63
C 2.95 0.27 1.39
C 1.73 -0.20 0.90
H -1.40 0.25 0.64
H -1.03 -1.83 -1.57
H -1.92 3.14 -3.14
H -3.68 2.92 -3.24
H -2.59 1.77 -4.06
H -0.96 -1.95 1.94
H -0.12 -2.57 0.53
H 0.86 -2.21 3.47
H 3.02 -1.38 4.34
H 4.36 0.21 3.00
H 3.52 0.97 0.80
H 1.36 0.14 -0.05
Cl -2.80 3.86 -5.23

Changing bonds at start, saddle and product (Å; atoms numbered as listed): O5–C6 1.45, 2.08, 3.19; C6–Cl26 3.48, 2.44, 1.81


C=C=C(/C=C(/C)O)[SiH2]C → C=C/C(=C\C(C)=O)[SiH2]C ([1,5] hydrogen shift)

Start (Å)
C -2.42 0.72 -0.58
C -1.17 0.49 -0.26
C 0.09 0.31 0.06
C 0.72 -0.97 0.40
C 0.13 -2.18 0.39
C 0.83 -3.45 0.73
O -1.17 -2.39 0.07
Si 1.16 1.85 0.08
C 0.23 3.32 -0.57
H -2.76 0.70 -1.61
H -3.15 0.96 0.19
H 1.77 -0.95 0.67
H 1.87 -3.27 0.97
H 0.34 -3.93 1.57
H 0.77 -4.14 -0.12
H -1.60 -1.55 -0.13
H 2.35 1.57 -0.75
H 1.62 2.07 1.47
H -0.11 3.15 -1.59
H -0.64 3.54 0.05
H 0.87 4.20 -0.56

Saddle point (Å), 23.4 kcal/mol above the start
C -2.39 0.79 -0.46
C -1.33 0.17 0.05
C 0.06 0.19 -0.04
C 0.77 -1.02 -0.12
C 0.13 -2.22 0.22
C 0.91 -3.43 0.61
O -1.15 -2.27 0.37
Si 0.97 1.79 0.31
C 0.25 3.20 -0.67
H -2.32 1.41 -1.35
H -3.38 0.64 -0.05
H 1.85 -1.01 -0.14
H 1.91 -3.40 0.18
H 0.99 -3.47 1.70
H 0.39 -4.33 0.28
H -1.51 -1.12 0.47
H 2.39 1.57 -0.03
H 0.87 2.08 1.76
H 0.33 3.00 -1.74
H -0.80 3.34 -0.43
H 0.78 4.13 -0.45

Product (Å), -14.4 kcal/mol from the start
C -2.33 1.26 0.70
C -1.63 0.15 0.41
C -0.17 0.14 0.29
C 0.56 -1.00 0.15
C 0.06 -2.40 0.09
C 1.15 -3.45 0.17
O -1.11 -2.71 -0.02
Si 0.79 1.76 0.26
C 0.36 2.78 -1.23
H -1.85 2.21 0.87
H -3.40 1.22 0.79
H 1.64 -0.91 0.10
H 1.86 -3.31 -0.64
H 1.69 -3.35 1.10
H 0.70 -4.44 0.10
H -2.15 -0.79 0.26
H 2.22 1.39 0.23
H 0.54 2.53 1.49
H 0.57 2.22 -2.15
H -0.70 3.03 -1.24
H 0.93 3.70 -1.25

Changing bonds at start, saddle and product (Å; atoms numbered as listed): O7–H16 0.97, 1.21, 2.20; C2–H16 2.08, 1.37, 1.08